Loss of acetylene, calculated barrier and reaction energy (gas phase, no zero-point energy; products apart; closed-shell steps only; ±0.6 kcal/mol)

barrier, reaction energy in kcal/mol
C=CSC(=C/C)/N=C/Cl>>C#C.CCC(=S)/N=C/Cl  60.5  33.2
C=COC(=O)C(S)C=C>>C#C.C=CC(S)C(=O)O  60.6  28.9
C=CC(O)C(=C)CN>>C#C.C/C(=C/O)CN  73.2  32.0
C#CC1(C)CCSN1>>C#C.CC1=NSCC1  73.3  12.0
C=CC(=C=NC)CC>>C#C.CCC#CNC  81.0  56.7
C=CC(O)(C#N)SCC>>C#C.CCSC(O)=C=N  83.9  65.0